[1,2] hydrogen shift, calculated barrier and reaction energy (electronic energies, gas phase; closed-shell steps only)

barrier, reaction energy in kJ/mol
CC(C)(C)C/C=N/S → CC(C)(C)C/C=[NH+]/[S-]: 203 ± 2, 22 ± 2
CC1=CCC(C)(CCN)ON1 → CC1=CCC(C)(CCN)[OH+][N-]1: 245 ± 3, 190 ± 3
C/C(O)=C1/CC(N(C)N)=CN1 → C/C(O)=C1/C/C(=[N+](/C)N)C[N-]1: 276 ± 9, 168 ± 9
CC(=O)C1CNC=N1 → CC(=O)C1CN[C]N1: 290 ± 2, 101 ± 2
CN(CF)CC1CO1 → CN(CF)CC1[CH-][OH+]1: 302 ± 2, 255 ± 2
CCC1(S)C=NN(C)C1 → CCC1(S)[C]NN(C)C1: 315 ± 3, 161 ± 3